Computed reactions and their energies (electronic energies, gas phase; from a machine-learned potential, ±0.8 kcal/mol)

reactant: CC1(/[C:2](Br)=C/C(F)=[N:1]/C)C[PH:3]1
product: C[C@@]12C[P:3]1[C@@:2]2(Br)/C=C(/F)[NH:1]C
bonds: broken P3–H4; formed N1–H4, C2–P3
reaction energy: 2.9 kcal/mol